Calculated barriers (electronic energies, gas phase; relative to separate molecules; closed-shell steps only; machine-learned potential)

Reactant: C#CN/C=C/C.CC1OC(=O)S1
Product: C/C=C/N=C=C[C@@]1(O)O[C@H](C)S1
Barrier: 144 ± 4 kJ/mol

Reactant: C[C@]1(Cl)C=C[C@@]1(C)O
Product: C/C(Cl)=C/C=C(\C)O
Barrier: 143 ± 2 kJ/mol

Reactant: C[C@]1(Cl)C=C[C@@]1(C)O
Product: C/C(O)=C/C=C(\C)Cl
Barrier: 158 ± 2 kJ/mol

Reactant: C[C@]1(Cl)C=C[C@@]1(C)O
Product: C=C1C=CC1(C)O.Cl
Barrier: 243 ± 2 kJ/mol

Reactant: C[C@]1(Cl)C=C[C@@]1(C)O
Product: CC(=O)/C=C\C(C)Cl
Barrier: 315 ± 2 kJ/mol

Reactant: C[C@]1(Cl)C=C[C@@]1(C)O
Product: C[C@]1(Cl)C[C@H]2O[C@]21C
Barrier: 317 ± 2 kJ/mol

Reactant: CC/C=C(C)\C=C\Cl
Product: C/C=C/C(C)=C\CCl
Barrier: 159 ± 2 kJ/mol

Reactant: CC/C=C(C)\C=C\Cl
Product: CC[C@@H]1C(C)=C[C@@H]1Cl
Barrier: 176 ± 2 kJ/mol

Reactant: CC/C=C(C)\C=C\Cl
Product: C=C/C(C)=C\C(C)Cl
Barrier: 293 ± 2 kJ/mol

Reactant: C=C=C=C(NO)C(C)C
Product: CC#C/C(=[NH+]\[O-])C(C)C
Barrier: 131 ± 3 kJ/mol

Reactant: C=C=C=C(NO)C(C)C
Product: C=CC.C=CC#CNO
Barrier: 244 ± 3 kJ/mol

Reactant: C=C=C=C(NO)C(C)C
Product: C=C(O)C1=C(C(C)C)N1
Barrier: 260 ± 9 kJ/mol

Reactant: C=N[C@@]1(C)OCC[C@H]1[SiH3]
Product: CN1[SiH2][C@@H]2CCO[C@@]21C
Barrier: 217 ± 3 kJ/mol

Reactant: C=N[C@@]1(C)OCC[C@H]1[SiH3]
Product: C/N=C(/C)OC/C=C/[SiH3]
Barrier: 259 ± 3 kJ/mol

Reactant: C=N[C@@]1(C)OCC[C@H]1[SiH3]
Product: C=NC(=C)C([SiH3])CCO
Barrier: 262 ± 3 kJ/mol

Reactant: C=N[C@@]1(C)OCC[C@H]1[SiH3]
Product: C=N/C(C)=C(/[SiH3])CCO
Barrier: 298 ± 3 kJ/mol

Reactant: C=N[C@@]1(C)OCC[C@H]1[SiH3]
Product: C=C[C@@H]([SiH3])[C@](C)(O)N=C
Barrier: 356 ± 3 kJ/mol

Reactant: C=N[C@@]1(C)OCC[C@H]1[SiH3]
Product: C=NC1(C)OCCC[SiH2]1
Barrier: 399 ± 3 kJ/mol

Reactant: C[C@@H]1N[C@@H]2N[C@@]21Cl
Product: CC1NC=[NH+][C-]1Cl
Barrier: 141 ± 9 kJ/mol

Reactant: C[C@@H]1N[C@@H]2N[C@@]21Cl
Product: C/C=C(\Cl)NC=N
Barrier: 188 ± 2 kJ/mol

Reactant: C[C@@H]1N[C@@H]2N[C@@]21Cl
Product: C[C@H](N)[C@]1(Cl)C=N1
Barrier: 210 ± 2 kJ/mol

Reactant: C[C@@H]1N[C@@H]2N[C@@]21Cl
Product: C=C[C@@]1(Cl)N[C@H]1N
Barrier: 314 ± 2 kJ/mol

Reactant: CN1OC1(N)S
Product: CN(O)C(N)=S
Barrier: 104 ± 2 kJ/mol

Reactant: CN1OC1(N)S
Product: C/[N+]([O-])=C(/N)S
Barrier: 126 ± 2 kJ/mol

Reactant: CN1OC1(N)S
Product: CNOC(N)=S
Barrier: 138 ± 2 kJ/mol

Reactant: CN1OC1(N)S
Product: CN(S)C(N)=O
Barrier: 153 ± 9 kJ/mol

Reactant: CN1OC1(N)S
Product: C=NC(N)(O)S
Barrier: 213 ± 2 kJ/mol

Reactant: Cn1cc[nH]c1=O
Product: Cn1ccnc1O
Barrier: 223 ± 2 kJ/mol

Reactant: Cn1cc[nH]c1=O
Product: C/N=C/CN=C=O
Barrier: 268 ± 2 kJ/mol

Reactant: Cn1cc[nH]c1=O
Product: C/N=C/C=N\C=O
Barrier: 312 ± 4 kJ/mol

Reactant: Cn1cc[nH]c1=O
Product: COc1ncc[nH]1
Barrier: 330 ± 2 kJ/mol

Reactant: CN=C=CC(C)(O)CCl
Product: C=C=NC.CC(=O)CCl
Barrier: 243 ± 3 kJ/mol

Reactant: CN=C=CC(C)(O)CCl
Product: CN=C=C=C(C)CCl.O
Barrier: 290 ± 3 kJ/mol

Reactant: CN=C=CC(C)(O)CCl
Product: C/N=C\[C@@H]1O[C@]1(C)CCl
Barrier: 292 ± 3 kJ/mol

Reactant: CN=C=CC(C)(O)CCl
Product: C=C(C=C=NC)CCl.O
Barrier: 294 ± 3 kJ/mol

Reactant: CN=C=CC(C)(O)CCl
Product: C/N=C/[C@@H]1O[C@]1(C)CCl
Barrier: 343 ± 3 kJ/mol

Reactant: CN=C=CC(C)(O)CCl
Product: CCl.CN=C=CC(C)=O
Barrier: 363 ± 3 kJ/mol

Reactant: C/N=N/C1(S)CCC=C1[SiH3]
Product: CNN1SC12CCC=C2[SiH3]
Barrier: 126 ± 3 kJ/mol

Reactant: C/N=N/C1(S)CCC=C1[SiH3]
Product: C/N=N/C1=C([SiH3])C=CC1.S
Barrier: 200 ± 3 kJ/mol

Reactant: C/N=N/C1(S)CCC=C1[SiH3]
Product: CNN1[C@@H]2CC[C@@]1(S)C2=[SiH2]
Barrier: 258 ± 3 kJ/mol

Reactant: C/N=N/C1(S)CCC=C1[SiH3]
Product: C=NNC1(S)CCC=C1[SiH3]
Barrier: 289 ± 3 kJ/mol

Reactant: C/N=N/C1(S)CCC=C1[SiH3]
Product: CN=N.[SiH3]C1=CCCC1=S
Barrier: 334 ± 3 kJ/mol

Reactant: N=NCC1CC1
Product: CC1CC1.N#N
Barrier: 235 ± 9 kJ/mol

Reactant: N=NCC1CC1
Product: N=[NH+][CH-]C1CC1
Barrier: 257 ± 2 kJ/mol

Reactant: N=NCC1CC1
Product: C1=CC1.C=NN
Barrier: 257 ± 2 kJ/mol

Reactant: N=NCC1CC1
Product: N/N=C/C1CC1
Barrier: 268 ± 2 kJ/mol

Reactant: CC1=C(CF)C(O)(CO)CC1
Product: C=O.CC1CCC(O)=C1CF
Barrier: 236 ± 3 kJ/mol

Reactant: CC1=C(CF)C(O)(CO)CC1
Product: CC1=C(CF)C(CO)=CC1.O
Barrier: 251 ± 3 kJ/mol

Reactant: CC1=C(CF)C(O)(CO)CC1
Product: CC1=CCC(CO)=C1CF.O
Barrier: 283 ± 3 kJ/mol

Reactant: CC1=C(CF)C(O)(CO)CC1
Product: CC1=CCC(O)=C1CF.CO
Barrier: 326 ± 3 kJ/mol

Reactant: CC1=C(CF)C(O)(CO)CC1
Product: C[C@@H]1CC[C@@]2(O)CO[C@@]12CF
Barrier: 330 ± 3 kJ/mol

Reactant: CC1=C(CF)C(O)(CO)CC1
Product: C[C@@]12CC[C@@](O)(CO1)[C@@H]2CF
Barrier: 335 ± 3 kJ/mol

Reactant: CC1=C(CF)C(O)(CO)CC1
Product: C/C(=C\CF)CCC(=O)CO
Barrier: 346 ± 3 kJ/mol

Reactant: CC1=C(CF)C(O)(CO)CC1
Product: CC/C(C)=C(/CF)C(=O)CO
Barrier: 352 ± 3 kJ/mol